Calculated start, saddle point and product (gas phase, no zero-point energy; ±0.7 kcal/mol)

C[C@@H]1O[C@@H](O)[C@@H]2CO[C@]12Br → C[C@H](O)[C@@]1(Br)OC[C@H]1C=O

Start (Å)
C 1.99 -1.31 0.19
C 0.85 -0.43 0.63
O -0.38 -1.16 0.53
C -1.44 -0.22 0.53
O -1.73 0.25 1.82
C -0.94 0.97 -0.28
C -0.82 0.71 -1.78
O 0.61 0.47 -1.65
C 0.58 0.77 -0.27
Br 1.72 2.27 0.17
H 2.05 -2.18 0.83
H 1.83 -1.63 -0.84
H 2.92 -0.76 0.25
H 0.98 -0.07 1.65
H -2.30 -0.73 0.09
H -1.96 -0.51 2.36
H -1.35 1.91 0.05
H -1.33 -0.17 -2.15
H -1.01 1.58 -2.41

Saddle point (Å), 47.1 kcal/mol above the start
C 1.97 -1.28 0.36
C 0.81 -0.40 0.76
O -0.42 -1.18 0.79
C -1.69 -0.15 0.42
O -2.05 -0.01 1.68
C -1.00 1.00 -0.28
C -0.82 0.82 -1.79
O 0.53 0.31 -1.57
C 0.50 0.71 -0.22
Br 1.67 2.24 0.10
H 2.09 -2.08 1.07
H 1.79 -1.69 -0.63
H 2.88 -0.68 0.33
H 0.96 0.04 1.74
H -2.31 -0.78 -0.23
H -1.04 -0.88 1.73
H -1.36 1.95 0.10
H -1.44 0.07 -2.27
H -0.80 1.74 -2.36

Product (Å), 11.7 kcal/mol from the start
C 2.16 -1.14 0.35
C 0.84 -0.53 0.79
O -0.14 -1.56 0.81
C -2.10 0.14 0.40
O -2.49 0.32 1.53
C -1.08 1.05 -0.25
C -0.89 0.82 -1.75
O 0.37 0.15 -1.51
C 0.38 0.56 -0.17
Br 1.58 2.13 0.08
H 2.45 -1.90 1.07
H 2.02 -1.61 -0.62
H 2.94 -0.39 0.28
H 0.94 -0.07 1.78
H -2.50 -0.68 -0.22
H -0.65 -1.48 1.62
H -1.24 2.06 0.10
H -1.60 0.16 -2.24
H -0.74 1.73 -2.33

Bond lengths, start to saddle to product (Å; atoms in order): O3–C4 1.41, 1.67, 2.63; O5–H16 0.96, 1.32, 2.58; O3–H16 2.50, 1.17, 0.96